Lowest calculated barriers found (gas phase, no zero-point energy; products apart, ions in contact; ±0.7 kcal/mol)

Reactant: CC(O)(O)c1ccco1
Product: CC(=O)c1ccco1.O
Barrier: 43 kcal/mol
Reaction energy: 4 kcal/mol

Reactant: CC(O)(O)c1ccco1
Product: C=C(O)c1ccco1.O
Barrier: 66 kcal/mol
Reaction energy: 16 kcal/mol

Reactant: CC(O)(O)c1ccco1
Product: C[C@@]1(O)O[C@]12CC=CO2
Barrier: 66 kcal/mol
Reaction energy: 24 kcal/mol

Reactant: CC(O)(O)c1ccco1
Product: CC(=O)O.c1ccoc1
Barrier: 73 kcal/mol
Reaction energy: -1 kcal/mol

Reactant: CC(O)(O)c1ccco1
Product: C[C@@]1(O)O[C@]12C=CCO2
Barrier: 76 kcal/mol
Reaction energy: 26 kcal/mol

Reactant: CC(O)(O)c1ccco1
Product: C.O=C(O)c1ccco1
Barrier: 81 kcal/mol
Reaction energy: -4 kcal/mol

Reactant: CC(O)(O)c1ccco1
Product: OC1(O)CC12C=CCO2
Barrier: 83 kcal/mol
Reaction energy: 35 kcal/mol

---

Reactant: NC(=O)CC(O)(O)C(=O)O
Product: NC(=O)CC(=O)C(=O)O.O
Barrier: 42 kcal/mol
Reaction energy: 14 kcal/mol

Reactant: NC(=O)CC(O)(O)C(=O)O
Product: N=C(O)CC(O)(O)C(=O)O
Barrier: 48 kcal/mol
Reaction energy: 15 kcal/mol

Reactant: NC(=O)CC(O)(O)C(=O)O
Product: NC1=CC(O)(O)C(O)(O)O1
Barrier: 58 kcal/mol
Reaction energy: 30 kcal/mol

Reactant: NC(=O)CC(O)(O)C(=O)O
Product: N=C1CC(O)(O)C(O)(O)O1
Barrier: 59 kcal/mol
Reaction energy: 21 kcal/mol

Reactant: NC(=O)CC(O)(O)C(=O)O
Product: NC(=O)/C=C(/O)C(=O)O.O
Barrier: 68 kcal/mol
Reaction energy: 22 kcal/mol

---

Reactant: OC(O)(CCl)c1ccncc1
Product: O.O=C(CCl)c1ccncc1
Barrier: 48 kcal/mol
Reaction energy: 11 kcal/mol

Reactant: OC(O)(CCl)c1ccncc1
Product: OC(=[OH+])Cc1ccncc1.[Cl-]
Barrier: 61 kcal/mol
Reaction energy: -9 kcal/mol

Reactant: OC(O)(CCl)c1ccncc1
Product: CCl.O=C(O)c1ccncc1
Barrier: 79 kcal/mol
Reaction energy: -1 kcal/mol

Reactant: OC(O)(CCl)c1ccncc1
Product: O=C(O)CCl.c1ccncc1
Barrier: 82 kcal/mol
Reaction energy: 5 kcal/mol

Reactant: OC(O)(CCl)c1ccncc1
Product: OC(O)(CCl)C1=C=CN=CC1
Barrier: 105 kcal/mol
Reaction energy: 76 kcal/mol

---

Reactant: C#CCC(O)(O)c1ccc(Cl)cc1
Product: C=C=C.O=C(O)c1ccc(Cl)cc1
Barrier: 40 kcal/mol
Reaction energy: -2 kcal/mol

Reactant: C#CCC(O)(O)c1ccc(Cl)cc1
Product: C#CCC(=O)c1ccc(Cl)cc1.O
Barrier: 48 kcal/mol
Reaction energy: 8 kcal/mol

Reactant: C#CCC(O)(O)c1ccc(Cl)cc1
Product: C=C=CC1C=C(Cl)C=CC1=C(O)O
Barrier: 56 kcal/mol
Reaction energy: 27 kcal/mol

Reactant: C#CCC(O)(O)c1ccc(Cl)cc1
Product: OC1(O)CC2=C[C@@H]3C=C1[C@H]2C=C3Cl
Barrier: 78 kcal/mol
Reaction energy: 51 kcal/mol

Reactant: C#CCC(O)(O)c1ccc(Cl)cc1
Product: OC1(O)C=C=C[C@@H]2C=C(Cl)C=C[C@H]21
Barrier: 86 kcal/mol
Reaction energy: 46 kcal/mol

---

Reactant: NC(=O)CC(O)(O)C=O
Product: C=C(N)O.O=CC(=O)O
Barrier: 35 kcal/mol
Reaction energy: 31 kcal/mol

Reactant: NC(=O)CC(O)(O)C=O
Product: N[C@@]1(O)C[C@](O)(C=O)O1
Barrier: 46 kcal/mol
Reaction energy: 25 kcal/mol

Reactant: NC(=O)CC(O)(O)C=O
Product: N=C(O)CC(O)(O)C=O
Barrier: 49 kcal/mol
Reaction energy: 15 kcal/mol

Reactant: NC(=O)CC(O)(O)C=O
Product: NC1=CC(O)(O)C(O)O1
Barrier: 51 kcal/mol
Reaction energy: 18 kcal/mol

Reactant: NC(=O)CC(O)(O)C=O
Product: N=C1CC(O)(O)C(O)O1
Barrier: 57 kcal/mol
Reaction energy: 10 kcal/mol

Reactant: NC(=O)CC(O)(O)C=O
Product: N/C(O)=C/C(O)(O)C=O
Barrier: 70 kcal/mol
Reaction energy: 21 kcal/mol

Reactant: NC(=O)CC(O)(O)C=O
Product: CC(O)(O)C=O.N=C=O
Barrier: 89 kcal/mol
Reaction energy: 18 kcal/mol

---

Reactant: CC(=O)OCC(O)(O)c1ccc(C#N)cc1
Product: CC(=O)OCC(=O)c1ccc(C#N)cc1.O
Barrier: 49 kcal/mol
Reaction energy: 10 kcal/mol

Reactant: CC(=O)OCC(O)(O)c1ccc(C#N)cc1
Product: CC(=O)OC(O)(CO)c1ccc(C#N)cc1
Barrier: 60 kcal/mol
Reaction energy: 2 kcal/mol

Reactant: CC(=O)OCC(O)(O)c1ccc(C#N)cc1
Product: CC(=O)O/C=C(\O)c1ccc(C#N)cc1.O
Barrier: 77 kcal/mol
Reaction energy: 17 kcal/mol

Reactant: CC(=O)OCC(O)(O)c1ccc(C#N)cc1
Product: C=C=O.N#Cc1ccc(C(O)(O)CO)cc1
Barrier: 78 kcal/mol
Reaction energy: 38 kcal/mol

Reactant: CC(=O)OCC(O)(O)c1ccc(C#N)cc1
Product: CC(=O)OCC(=O)O.N#Cc1ccccc1
Barrier: 83 kcal/mol
Reaction energy: 3 kcal/mol

Reactant: CC(=O)OCC(O)(O)c1ccc(C#N)cc1
Product: C.N#Cc1ccc(C2(O)COC(=O)O2)cc1
Barrier: 91 kcal/mol
Reaction energy: 6 kcal/mol